Computed reactions, easiest found (gas phase, electronic energies; closed-shell steps only; ±0.03 eV)

C=C=NC1=C(N)CC(=C)O1

| product | reaction energy (eV) | barrier (eV) | kind |
|---|---|---|---|
| C=C1CC2=C([N-]C=C[NH2+]2)O1 | +0.68 | 3.06 |  |
| C=C/N=C1\OC(=C)C=C1N | -1.23 | 3.16 | [1,5] hydrogen shift |